Isomers by computed energy, kcal/mol (gas phase, no zero-point energy; best shapes found; machine-learned potential)

C[C@H]1BC[C@H](C=S)O1 < BC(C)OC(=C)C=S < [BH2-]=C(C)OC(=C)C=[SH+]
0, 21 ± 1, 53 ± 2

C[C@H](S)[C@]1(Br)OCCS1 < C[C@]1(S)SCCO[C@@H]1Br < C=CS[C@](C)(S)[C@H](O)Br < CC(=S)C(Br)OCCS
0, 1 ± 1, 14 ± 1, 16 ± 1

C[C@H]1N[C@@H](C)PS1 < CC(=S)NC(C)P < C/C(S)=N\C(C)P < C[C@H]1N[C@@](C)(S)P1
0, 15 ± 1, 26 ± 1, 31 ± 1

CN1CC(=O)[C@H](Cl)[C@@H](N)C1 < CN(C/C=C\Cl)CC(N)=O < C=NC[C@H](N)[C@@H](Cl)C(=C)O < CN(C)CC(=O)C(Cl)C=N < CN(/C=C\N)C/C(O)=C/Cl < CN(CC=N)C/C(O)=C\Cl
0, 3 ± 1, 16 ± 1, 21 ± 1, 24 ± 1, 29 ± 1